Calculated barriers (gas phase, no zero-point energy; machine-learned potential, ±1.8 kJ/mol)

Reactions of O=C(O)/C=N\O
→ O.O=C=CN=O: barrier 176 kJ/mol  (loss of water)
→ O=NC=C(O)O: barrier 235 kJ/mol  ([1,5] hydrogen shift)
→ C#N.O=C(O)O: barrier 238 kJ/mol  (loss of hydrogen cyanide)
→ C=NO.O=C=O: barrier 291 kJ/mol  (loss of carbon dioxide)
→ O=NCC(=O)O: barrier 294 kJ/mol  ([1,3] hydrogen shift)
→ [O-]C(O)=C=[NH+]O: barrier 309 kJ/mol  ([1,2] hydrogen shift)
→ ON=C=C(O)O: barrier 331 kJ/mol  ([1,3] hydrogen shift)
→ O/C=N\O.[C-]#[O+]: barrier 335 kJ/mol  (loss of carbon monoxide)